Loss of acetone, calculated reaction energy and barrier (gas phase, no zero-point energy; products apart; closed-shell steps only; machine-learned potential)

reaction energy, barrier in kcal/mol
C=C(C)OC(N)OC(C)(C)O | CC(C)(O)OC=N.CC(C)=O | -5.3 ± 0.8 | 28.4 ± 0.8
C=C(O)C([SiH3])OC(C)C | C/C(O)=C\[SiH3].CC(C)=O | -6.6 ± 0.6 | 47.5 ± 0.6
C=C(O)C([SiH3])OC(C)C | C/C(O)=C/[SiH3].CC(C)=O | -7.6 ± 0.6 | 47.6 ± 0.6
C=C(C)OC(C)CC(C)=N | C/C=C\C(C)=N.CC(C)=O | +6.1 ± 0.7 | 48.0 ± 0.7
C=C(C)OC(C)CC(C)=N | C=CCC(C)=N.CC(C)=O | +7.5 ± 0.7 | 50.0 ± 0.7
CO/C=C/C(C)(C)O | C=COC.CC(C)=O | +10.1 ± 0.3 | 75.1 ± 0.4
CC(C)(O)CC/C(O)=C/Br | CC(C)=O.CC/C(O)=C/Br | +9.7 ± 0.7 | 87.1 ± 0.7